Addition, calculated barrier (gas phase, no zero-point energy; relative to separate molecules; closed-shell steps only)

(barrier; kJ/mol)
- CCSC#CO.SC1=NCCS1 → CCS/C=C(\O)N1CCSC1=S: 74 ± 4
- CC(P)CC=N.S=C1C=NC2=CC2=N1 → CC(CC=N)PSC1=CN=C2C=C2N1: 100 ± 9
- CCC(C)N=N.SC1NC=CO1 → CC[C@@H](C)N(N)[C@@H]1C=N[C@H](S)O1: 102 ± 4
- C=C(C#N)CBr.OC1=NN=CC1 → CC(C#N)(CBr)N1N=CCC1=O: 106 ± 4
- NCC(O)(P)Br.O=C=C=CN=O → O=N/C=C/C(=O)NCC(O)(P)Br: 112 ± 9
- NNC(=O)Cl.S[C@@]12O[C@@H]1CS2 → NN[C@](O)(Cl)S[C@@]12O[C@@H]1CS2: 114 ± 3
- CC1=C(Br)N(C)O1.SC/N=N\S → CN1O[C@@](C)(N(CS)N=S)[C@@H]1Br: 116 ± 4
- C=C(S)CC.O/C=N/CO → CCC(C)(S)N(C=O)CO: 130 ± 3
- N=CC(N)C=O.OC1=C(O)CC1 → N=C/C(N)=C\O[C@@]1(O)CC[C@@H]1O: 132 ± 4
- C=C(Br)C1=NC1.N/C=C\CF → C[C@@](Br)(C1=NC1)[C@H](N)/C=C\F: 132 ± 3
- N=NC1CNC1.O=c1[nH]sc(=O)o1 → O=C1NSC(O)(NN=C2CNC2)O1: 135 ± 4
- C#CN(N)CF.O=C1C=NC1 → C=C(C1N=CC1=O)N(N)CF: 139 ± 3
- C/C=C(/C)S.FC1CNC1=S → C=C(S)[C@@H](C)[C@@]1(S)NC[C@H]1F: 148 ± 3
- C/N=C1\CN2NN12.FC1C=CNO1 → C=N[C@@]1([C@@H]2CNO[C@H]2F)CN2NN21: 148 ± 4
- C=CC(Br)CS.O/N=C1\C2[BH2-][NH+]12 → O/[N+](CC[C@@H](Br)CS)=C1\[C@H]2[BH2-]N12: 166 ± 4
- CN1CC=C1F.N=C1CC=CO1 → CN1C=C[C@@]1(F)[C@@H]1CCC(=N)O1: 173 ± 4
- NCC(N)O.O=C1CNN1S → NC[C@@H](O)N[C@]1(O)CNN1S: 173 ± 3
- CO/N=C(/C)N.N#CCSC=O → CO/N=C(/C)NC(O)SCC#N: 179 ± 4
- C=C(Br)C1=NC1.N/C=C\CF → C=C(Br)C1=CN1C(N)CCF: 183 ± 3
- FC1=CC1Cl.OC1=NNCO1 → O[C@@H]1OCNN1[C@@H]1C(F)=C1Cl: 221 ± 3
- CN[Si]1(C)CN1.NC1=C(F)CP1 → CN[Si@@]1(C)CN1[C@]1(N)PC[C@H]1F: 243 ± 4
- C=CC(Br)CS.O/N=C1\C2[BH2-][NH+]12 → O/N=C1\C2[BH2-][N+]12CCC(Br)CS: 252 ± 4